Calculated reaction energies (gas phase, no zero-point energy; reactants and products apart; ±0.7 kcal/mol)

CC(F)(Cl)C1([SiH3])CC1
→ CC(Cl)=C1CC1.F[SiH3]: energy change -5.1 kcal/mol
→ C/C(Cl)=C(\[SiH3])CCF: energy change -3.0 kcal/mol

C/C(=C\CS)C(O)(F)F
→ C/C(=C\CS)C(=O)F.F: energy change +1.8 kcal/mol  (loss of hydrogen fluoride)
→ C=CC(=C)C(O)(F)F.S: energy change +21.2 kcal/mol  (loss of hydrogen sulfide)
→ C[C@@H]([C@@H]1CS1)C(O)(F)F: energy change -3.9 kcal/mol
→ C=CC(C)(S)C(O)(F)F: energy change +2.2 kcal/mol  ([1,3] shift of a group)
→ CC1(CCS)OC1(F)F: energy change +16.6 kcal/mol

CC1=C(C)N(C)OC1
→ C/N=C(\C)C(C)C=O: energy change -33.6 kcal/mol
→ C=N/C(C)=C(/C)CO: energy change -23.4 kcal/mol
→ CC1=C(C)[NH+](C)O[CH-]1: energy change +52.7 kcal/mol  (hydrogen shift)

C=C[SiH2]N.SCC1=C(Br)NO1
→ C[C@@H]([SiH2]N)[C@@]1(CS)ON=C1Br: energy change -43.0 kcal/mol  (addition)

C=C(C)CN1NN1.CC1=NOSC1
→ C/C(=C\N1NN1)CC1(C)CSON1: energy change -11.8 kcal/mol  (addition)
→ C=C(CN1NN1)CC1(C)CSON1: energy change -10.0 kcal/mol  (addition)
→ CC1=CSON1C(C)(C)CN1NN1: energy change -2.0 kcal/mol  (addition)

C=CC(=N)Cl.C[C@@H]1O[Si@H]1O
→ C/C=C(/Cl)N[Si@@]1(O)O[C@H]1C: energy change -42.1 kcal/mol  (addition)
→ C[C@@H]1O[Si@]1(O)C/C=C(\N)Cl: energy change -28.9 kcal/mol  (addition)
→ C=C[C@](N)(Cl)O[Si@@H]1O[C@H]1C: energy change -6.8 kcal/mol  (addition)
→ C[C@H]1C[C@H]1C(=N)Cl.O=[SiH]O: energy change -11.1 kcal/mol
→ C[C@@H]1O[Si@]1(O)[C@@H](C)C(=N)Cl: energy change -34.0 kcal/mol  (addition)
→ C[C@H](O[Si@@H]1O[C@H]1C)C(=N)Cl: energy change -10.1 kcal/mol  (addition)